Calculated start, saddle point and product (electronic energies, gas phase; machine-learned potential, ±0.03 eV)

C=C[O-].C[Si](C)(C)CC#N → C=CO.C[Si](C)(C)[CH-]C#N (hydrogen transfer between molecules)

24
reactant, positions in Å
C -0.13 1.14 0.94
C -0.51 1.35 2.32
N -0.79 1.49 3.44
Si 0.56 -0.60 0.63
C -0.79 -1.85 0.89
C 1.28 -0.67 -1.09
C 1.94 -0.89 1.88
H 0.59 1.90 0.64
H -1.00 1.18 0.27
H -1.21 -1.76 1.90
H -0.42 -2.86 0.77
H -1.57 -1.65 0.16
H 2.08 0.07 -1.22
H 1.71 -1.66 -1.28
H 0.49 -0.47 -1.81
H 2.36 -1.89 1.77
H 2.75 -0.17 1.75
H 1.56 -0.79 2.90
C -0.98 1.82 -2.74
C -1.89 0.89 -2.32
O -1.84 0.13 -1.29
H -0.06 2.01 -2.20
H -1.18 2.40 -3.64
H -2.79 0.80 -2.96

24
transition state, 0.41 eV above the reactant
C -0.03 1.00 0.73
C -0.29 1.36 2.08
N -0.54 1.60 3.20
Si 0.78 -0.64 0.52
C -0.50 -2.00 0.47
C 1.71 -0.64 -1.12
C 2.00 -1.06 1.89
H 0.51 1.81 0.22
H -1.26 0.86 0.03
H -1.06 -2.03 1.41
H -0.04 -2.98 0.32
H -1.21 -1.81 -0.33
H 2.53 0.08 -1.10
H 2.13 -1.62 -1.34
H 1.04 -0.36 -1.94
H 2.40 -2.07 1.78
H 2.83 -0.36 1.91
H 1.49 -1.00 2.86
C -1.57 2.00 -2.36
C -2.48 1.31 -1.64
O -2.32 0.67 -0.51
H -0.55 2.11 -2.04
H -1.89 2.48 -3.28
H -3.50 1.26 -2.04

24
product, +0.29 eV relative to the reactant
C -0.09 1.00 0.93
C -0.65 1.22 2.20
N -1.15 1.37 3.25
Si 0.65 -0.63 0.63
C -0.63 -1.97 0.93
C 1.23 -0.74 -1.15
C 2.13 -1.09 1.71
H 0.47 1.86 0.56
H -1.47 0.93 -0.24
H -1.01 -1.91 1.95
H -0.22 -2.97 0.79
H -1.48 -1.84 0.26
H 1.99 0.02 -1.36
H 1.68 -1.72 -1.36
H 0.40 -0.58 -1.84
H 2.50 -2.10 1.49
H 2.96 -0.39 1.55
H 1.86 -1.05 2.76
C -0.92 2.12 -2.43
C -2.01 1.44 -2.06
O -2.25 0.83 -0.89
H -0.07 2.25 -1.78
H -0.89 2.55 -3.42
H -2.84 1.33 -2.75

Changing bonds at start, saddle and product (Å; atoms numbered as listed): C1–H9 1.10, 1.42, 1.81; H9–O21 2.06, 1.21, 1.02


CC(=C\C=O)/C(=C/N)CO → C=C(C=N)/C(C)=C/C=O.O (loss of water)

21
reactant, positions in Å
C 1.61 -1.05 -0.43
C 0.34 -0.71 0.31
C -0.12 -1.42 1.36
C 0.57 -2.53 2.00
O 0.11 -3.13 2.96
C -0.39 0.47 -0.18
C -1.02 1.30 0.68
N -1.72 2.42 0.31
C -0.42 0.79 -1.64
O 0.16 2.08 -1.87
H 1.39 -1.61 -1.34
H 2.13 -0.13 -0.73
H 2.29 -1.65 0.16
H -1.08 -1.17 1.80
H 1.54 -2.84 1.59
H -1.00 1.09 1.74
H -1.41 2.84 -0.55
H -1.90 3.08 1.04
H -1.46 0.80 -1.98
H 0.11 0.03 -2.22
H 0.15 2.24 -2.82

21
transition state, 1.58 eV above the reactant
C 1.49 -1.19 -0.53
C 0.33 -0.76 0.33
C 0.07 -1.33 1.54
C 0.83 -2.37 2.18
O 0.52 -2.87 3.25
C -0.52 0.28 -0.22
C -1.31 1.14 0.58
N -1.63 2.32 0.10
C -0.48 0.67 -1.58
O 0.12 2.39 -1.62
H 1.13 -1.72 -1.42
H 2.05 -0.32 -0.86
H 2.17 -1.86 -0.01
H -0.80 -1.02 2.11
H 1.74 -2.73 1.67
H -1.58 0.87 1.60
H -0.73 2.61 -0.89
H -2.18 2.89 0.72
H -1.43 0.94 -2.02
H 0.21 0.18 -2.25
H -0.13 2.75 -2.48

21
product, +0.18 eV relative to the reactant
C 1.35 -1.79 -0.57
C 0.44 -0.96 0.28
C 0.36 -1.08 1.63
C 1.09 -2.04 2.46
O 0.98 -2.06 3.66
C -0.36 0.07 -0.40
C -1.47 0.71 0.34
N -1.77 1.94 0.16
C -0.15 0.42 -1.68
O -0.51 3.63 -1.87
H 0.78 -2.25 -1.38
H 2.11 -1.16 -1.03
H 1.85 -2.57 -0.02
H -0.28 -0.42 2.20
H 1.76 -2.75 1.95
H -2.04 0.07 1.01
H -0.92 3.19 -1.11
H -2.59 2.19 0.71
H -0.75 1.19 -2.15
H 0.63 -0.03 -2.27
H -0.63 4.57 -1.71

Bond lengths, start to saddle to product (Å; atoms in order): N8–H17 1.01, 1.37, 1.98; C9–O10 1.44, 1.82, 3.24; O10–H17 2.20, 1.15, 0.97